Isomers by computed energy, kcal/mol (gas phase, electronic energies; best shapes found; machine-learned potential, ±0.5 kcal/mol)

| isomer | energy |
|---|---|
| ClCC1=CC=CC1 | 0 |
| ClCC1C=CC=C1 | 2 |
| Cl[C@H]1[C@@H]2C=CC[C@H]12 | 12 |